Calculated reactions (gas phase, no zero-point energy; relative to the pair in contact; closed-shell steps only; machine-learned potential)

reactant: N#CCC1CS1.[Cl-]
product: N#CCC([S-])CCl
barrier: 16 ± 1 kcal/mol

reactant: N#CCC1CS1.[Cl-]
product: Cl.N#C/C=C/C[S-]
barrier: 26 ± 1 kcal/mol

reactant: N#CCC1CS1.[Cl-]
product: N#C/C=C/CS.[Cl-]
barrier: 32 ± 1 kcal/mol

reactant: N#CCC1CS1.[Cl-]
product: ClCC1CS1.[C-]#N
barrier: 55 ± 1 kcal/mol

reactant: N#CCC1CS1.[Cl-]
product: N#CC/C=C/S.[Cl-]
barrier: 55 ± 2 kcal/mol

---

reactant: C=CCC1CS1.[C-]#N
product: C=CCC([S-])CC#N
barrier: 11 ± 1 kcal/mol

reactant: C=CCC1CS1.[C-]#N
product: C=CCC(C#N)C[S-]
barrier: 14 ± 1 kcal/mol

reactant: C=CCC1CS1.[C-]#N
product: C#N.C=C/C=C\C[S-]
barrier: 21 ± 1 kcal/mol

reactant: C=CCC1CS1.[C-]#N
product: [CH2-][C@H](C#N)C[C@H]1CS1
barrier: 31 ± 1 kcal/mol

reactant: C=CCC1CS1.[C-]#N
product: C=CCC=C.N#C[S-]
barrier: 57 ± 2 kcal/mol

---

reactant: C[Si](C)(C)C1CS1.[BH4-]
product: B.CC([S-])[Si](C)(C)C
barrier: 14 ± 1 kcal/mol

reactant: C[Si](C)(C)C1CS1.[BH4-]
product: B.C[Si](C)(C)CC[S-]
barrier: 15 ± 1 kcal/mol

reactant: C[Si](C)(C)C1CS1.[BH4-]
product: C=C[Si](C)(C)C.[BH3-]S
barrier: 29 ± 1 kcal/mol

---

reactant: C[S-].C[Si](C)(C)C1CS1
product: CSC(C[S-])[Si](C)(C)C
barrier: 7 ± 1 kcal/mol

reactant: C[S-].C[Si](C)(C)C1CS1
product: CSCC([S-])[Si](C)(C)C
barrier: 8 ± 1 kcal/mol

reactant: C[S-].C[Si](C)(C)C1CS1
product: C=C[Si](C)(C)C.CS[S-]
barrier: 17 ± 1 kcal/mol

reactant: C[S-].C[Si](C)(C)C1CS1
product: C=C[S-].CS[Si](C)(C)C
barrier: 47 ± 2 kcal/mol

---

reactant: FC1CS1.O=P([O-])(O)O
product: O=P([O-])(O)OC(F)CS
barrier: 22 ± 1 kcal/mol

reactant: FC1CS1.O=P([O-])(O)O
product: F/C=C\[S-].O=P(O)(O)O
barrier: 46 ± 1 kcal/mol

reactant: FC1CS1.O=P([O-])(O)O
product: C=C(F)[S-].O=P(O)(O)O
barrier: 46 ± 1 kcal/mol

---

reactant: FCC1CS1.[Br-]
product: FCC([S-])CBr
barrier: 13 ± 1 kcal/mol

reactant: FCC1CS1.[Br-]
product: C=CCF.[S-]Br
barrier: 28 ± 1 kcal/mol

reactant: FCC1CS1.[Br-]
product: BrCC1CS1.[F-]
barrier: 33 ± 1 kcal/mol

reactant: FCC1CS1.[Br-]
product: Br.F/C=C\C[S-]
barrier: 38 ± 1 kcal/mol

reactant: FCC1CS1.[Br-]
product: [CH2-]SC(Br)CF
barrier: 57 ± 1 kcal/mol

---

reactant: CCC1CS1.[CH2-]C#N
product: CCC([S-])CCC#N
barrier: 6 ± 1 kcal/mol

reactant: CCC1CS1.[CH2-]C#N
product: CCC(C[S-])CC#N
barrier: 9 ± 1 kcal/mol

reactant: CCC1CS1.[CH2-]C#N
product: CC#N.CC[C-]1CS1
barrier: 21 ± 1 kcal/mol

---

reactant: C=C[O-].OB(O)C1CS1
product: CC=O.[O-]B(O)C1CS1
barrier: 6 ± 1 kcal/mol

reactant: C=C[O-].OB(O)C1CS1
product: C=COC(C[S-])B(O)O
barrier: 11 ± 1 kcal/mol

reactant: C=C[O-].OB(O)C1CS1
product: C=COCC([S-])B(O)O
barrier: 12 ± 1 kcal/mol

reactant: C=C[O-].OB(O)C1CS1
product: O=CCC(C[S-])B(O)O
barrier: 15 ± 1 kcal/mol

---

reactant: BrC1CS1.[C-]#N
product: N#CCC=S.[Br-]
barrier: 10 ± 1 kcal/mol

reactant: BrC1CS1.[C-]#N
product: Br[C-]1CS1.C#N
barrier: 16 ± 1 kcal/mol

reactant: BrC1CS1.[C-]#N
product: N#CC(Br)C[S-]
barrier: 19 ± 1 kcal/mol

reactant: BrC1CS1.[C-]#N
product: N#CC1CS1.[Br-]
barrier: 26 ± 1 kcal/mol

---

reactant: CC(=O)NC1CS1.[Br-]
product: CC(=O)NC(Br)C[S-]
barrier: 25 ± 1 kcal/mol

reactant: CC(=O)NC1CS1.[Br-]
product: C=CNC(C)=O.[S-]Br
barrier: 41 ± 1 kcal/mol

reactant: CC(=O)NC1CS1.[Br-]
product: CC(=O)Br.N=CC[S-]
barrier: 51 ± 1 kcal/mol

---

reactant: C=[O+]C.N#CC1CS1
product: C.[C-]#[O+].[NH+]#CC1CS1
barrier: 68 ± 1 kcal/mol

---

reactant: C#CCC1CS1.[Cl-]
product: C#CCC(Cl)C[S-]
barrier: 17 ± 1 kcal/mol

reactant: C#CCC1CS1.[Cl-]
product: C#CCC=C.[S-]Cl
barrier: 33 ± 1 kcal/mol

reactant: C#CCC1CS1.[Cl-]
product: C#C/C=C/CS.[Cl-]
barrier: 35 ± 1 kcal/mol

reactant: C#CCC1CS1.[Cl-]
product: C#CCC(=C)S.[Cl-]
barrier: 53 ± 2 kcal/mol

reactant: C#CCC1CS1.[Cl-]
product: C#CC/C=C/S.[Cl-]
barrier: 54 ± 2 kcal/mol

reactant: C#CCC1CS1.[Cl-]
product: C#CCC(Cl)S[CH2-]
barrier: 59 ± 1 kcal/mol